Loss of carbon monoxide, calculated (gas phase, no zero-point energy; products apart; closed-shell steps only; from a machine-learned potential)

reaction energy, barrier in kcal/mol
O=CCC(=S)C=O | O=CC[C]S.[C-]#[O+] | 48.1 ± 0.5 | 63.8 ± 0.5
CC1=CCC(=O)[Si]1(C)P | C/C=C(/C)[Si](C)=P.[C-]#[O+] | 22.4 ± 0.6 | 64.0 ± 0.6
CCC(C)(O)C(=N)C(=S)C=O | CCC(C)(O)C(=N)[C]S.[C-]#[O+] | 39.3 ± 0.8 | 59.5 ± 0.8
CB[C@](C)(Br)[C@](C)(C=O)CCl | CB[C@](C)(Br)[C@@H](C)CCl.[C-]#[O+] | -0.8 ± 0.8 | 80.5 ± 0.8
O=NC#CC1(Cl)CCCC1=O | O=NC1=C=C(Cl)CCC1.[C-]#[O+] | 11.3 ± 2.1 | 69.3 ± 0.8
C[C@H]1C(=S)C(=O)S[C@H]1C | C[C@H]1C(=S)S[C@H]1C.[C-]#[O+] | 14.2 ± 0.7 | 77.9 ± 2.1